Computed activation energies (electronic energies, gas phase; relative to separate molecules; closed-shell steps only; from a machine-learned potential)

Reactant: CC(C=N)(CO)C(O)=S
Product: C/C(C=N)=C(\O)S.C=O
Barrier: 39.4 ± 0.6 kcal/mol

Reactant: CC(C=N)(CO)C(O)=S
Product: C[C@@]1(C=N)CO[C@]1(O)S
Barrier: 48.9 ± 0.7 kcal/mol

Reactant: CC(C=N)(CO)C(O)=S
Product: CC1(C=N)COC1=S.O
Barrier: 67.2 ± 0.6 kcal/mol

Reactant: CC(C=N)(CO)C(O)=S
Product: C=C(C=N)C(O)=S.CO
Barrier: 70.6 ± 2.1 kcal/mol

* * *

Reactant: CC/C=C(/C)NNC
Product: C=N.CCCC(C)=N
Barrier: 42.1 ± 0.6 kcal/mol

* * *

Reactant: C=CC(O)(OCC)C(=C)C#N
Product: C=CC(=O)C(=C)C#N.CCO
Barrier: 42.4 ± 0.8 kcal/mol

Reactant: C=CC(O)(OCC)C(=C)C#N
Product: C=CC#N.C=CC(=O)OCC
Barrier: 63.7 ± 0.8 kcal/mol

Reactant: C=CC(O)(OCC)C(=C)C#N
Product: C=C[C@@]1(O)OCC[C@@]1(C)C#N
Barrier: 68.3 ± 2.1 kcal/mol

Reactant: C=CC(O)(OCC)C(=C)C#N
Product: C=C.C=C(C#N)C(=O)OCC
Barrier: 79.2 ± 0.8 kcal/mol

* * *

Reactant: C=C(O)C(F)F.C=C1NC1NC
Product: CN[C@@H]1N[C@]1(C)CC(=O)C(F)F
Barrier: 26.1 ± 0.8 kcal/mol

Reactant: C=C(O)C(F)F.C=C1NC1NC
Product: CN[C@@H]1N=C1CC[C@@H](O)C(F)F
Barrier: 34.4 ± 0.8 kcal/mol